Loss of formaldehyde, calculated barrier (gas phase, no zero-point energy; closed-shell steps only; from a machine-learned potential, ±3 kJ/mol)

barrier in kJ/mol
C=C(N)N(CO)/C(C)=C/CO | C=C(N)/N=C(\C)CCO.C=O | 143
COC(N)(S)/C(C)=C(\N)Cl | C/C(=C(\N)S)C(N)Cl.C=O | 205
B/C(=N/C)C(=C=C(C)O)OC | BC(=C=C=C(C)O)NC.C=O | 226
CC(C#N)(CO)CS | C=O.CC(=C=N)CS | 229
COCC(C)(OC)C(C)=O | C=O.COC/C(C)=C(\C)O | 258
CC(C)/C=N/[C@H](F)[C@@H](C)C=O | C/C=C(F)/N=C/C(C)C.C=O | 307
CCC(C)(C)C(C)(OC)OC | C=O.CCC(C)(C)C(C)OC | 337
CCC(C)(C)C(C=O)OC | C=O.CCC(C)(C)C1CO1 | 343
C/C(Br)=C(\CO)N(C)C | C/C(Br)=C/N(C)C.C=O | 371
C/N=C(\C)CSC(C)CO | C=O.CCSC/C(C)=N/C | 399